Computed reactions, easiest found (gas phase, electronic energies; products apart; closed-shell steps only)

product, barrier, reaction energy (kcal/mol)

**C/C(O)=C(C)/C(C=N)=C(/C)Cl**
CC(=O)[C@@]1(C)/C(=C(/C)Cl)[C@H]1N	18.9 ± 0.8	10.3 ± 0.8
CC(=O)/C(C)=C(/C=N)C(C)Cl	32.6 ± 0.8	-5.4 ± 0.8  ([1,5] hydrogen shift)
C.CC(=C=O)/C(C=N)=C(/C)Cl	92.6 ± 0.8	18.0 ± 0.8  (loss of methane)
C#N.C/C(Cl)=C/C(C)=C(/C)O	99.2 ± 0.8	10.1 ± 0.8  (loss of hydrogen cyanide)

* * *

**C[C@@]1(CN)[C@@H]2C(=O)CN21**
C=NC(C)(C=C=O)CN	27.3 ± 0.6	-11.9 ± 0.6
C[C@]12CN[C@]3(O)CN1[C@@H]32	42.5 ± 0.7	-2.3 ± 0.6
CN1[C@H]2C(=O)NC[C@]21C	53.6 ± 0.6	-33.1 ± 0.6
CC1C(=O)CN=C1CN	68.4 ± 2.1	-40.6 ± 0.6
C=C(CN)C1NCC1=O	71.5 ± 0.7	-7.7 ± 0.6
C/C(=C/N)N1C=C(O)C1	76.0 ± 2.1	7.8 ± 0.6
C[C@@]1(CN)[C@@H]2C(O)=CN21	82.7 ± 0.6	22.7 ± 0.6  ([1,3] hydrogen shift)

* * *

**C/N=C(\C)CC1CO1**
C/N=C(C)/C=C/CO	59.4 ± 0.6	-12.2 ± 0.6
C/N=C(\C)CCC=O	59.8 ± 2.1	-23.6 ± 0.6
C/N=C(C)/C=C\CO	60.1 ± 0.6	-13.0 ± 0.6
CN/C(C)=C/C1CO1	65.6 ± 0.6	1.9 ± 0.6  ([1,3] hydrogen shift)

* * *

**C/N=C\CC1CC1**
C=CCC/C=N\C	70.9 ± 2.1	-5.7 ± 0.5
C=C(C)C/C=N\C	71.5 ± 2.1	-9.4 ± 0.5
CC/C=C\C=N/C	78.4 ± 2.1	-9.9 ± 0.5
C1CC1.C=CN=C	81.8 ± 0.5	22.0 ± 0.5

* * *

**C/N=C(/COC)CC(=O)OC**
C=C(CC(=O)OC)NC.C=O	55.3 ± 0.8	7.7 ± 0.8  (loss of formaldehyde)
C=N[C@@]1(COC)C[C@]1(O)OC	58.6 ± 0.8	37.3 ± 0.8
CN/C(=C/OC)CC(=O)OC	64.5 ± 0.8	0.7 ± 0.8  ([1,3] hydrogen shift)
C/N=C(\C=C(/O)OC)COC	66.4 ± 0.8	16.3 ± 0.8  ([1,3] hydrogen shift)
C/N=C(\C=C=O)COC.CO	72.1 ± 0.8	33.7 ± 0.8  (loss of methanol)

* * *

**O=C(CCS)OC1C=N1**
[C-]#[N+]COC(=O)CCS	42.9 ± 0.7	-18.0 ± 0.6
O[C@@]1(O[C@@H]2C=N2)CCS1	45.0 ± 0.6	19.8 ± 0.6
O[C@@]1(O[C@H]2C=N2)CCS1	47.6 ± 0.6	20.6 ± 0.6
C=C(O)OC1C=N1.C=S	54.9 ± 0.7	51.6 ± 0.6
SC/C=C1/O[C@H]2N[C@H]2O1	57.2 ± 0.6	8.8 ± 0.6
O=C=CCS.OC1C=N1	76.2 ± 0.6	38.4 ± 0.6